Hydrogen shift: 10 computed examples (electronic energies, gas phase; closed-shell steps only)

(reaction energy, barrier; kJ/mol)
O=C1CNC=C2NCN12 | O=C1CNC=C2[N-]C[NH+]12 | 215 ± 3 | 363 ± 3
CO[C@H]1[C@@H]2CN[C@H]1C2 | CO[C@H]1[C@H]2[CH-][C@@H]1[NH2+]C2 | 298 ± 3 | 320 ± 2
C=C=C1PS[C@H](C)[C@H](O)CS1 | C=[C-]C1=PSC(C)C(O)C[SH+]1 | 196 ± 3 | 251 ± 3
C=NC1CCNNC1 | C=N[C-]1CCN[NH2+]C1 | 256 ± 2 | 292 ± 2
[SiH3]CCc1ccco1 | [SiH2-]CCC1=CCC=[O+]1 | 298 ± 9 | 335 ± 9
S=C1CONC1Cl | [S-]C1=CO[NH2+]C1Cl | 161 ± 2 | 259 ± 2
C=NC1CCNNC1 | C=NC1[CH-]N[NH2+]CC1 | 284 ± 2 | 294 ± 2
CC1=COC(CC#N)C1 | CC1=C[OH+]C(CC#N)[CH-]1 | 314 ± 3 | 354 ± 3
Nc1ccc(CCS)cc1 | N=C1C=CC(CCS)=CC1 | 117 ± 3 | 342 ± 3
C=C1CCC(C)N1CCl | C=C1[CH-]CC(C)[NH+]1CCl | 256 ± 3 | 361 ± 3